Easiest reactions found, calculated (gas phase, no zero-point energy; relative to the pair in contact; products in contact; closed-shell steps only; from a machine-learned potential)

reactant: C=[N+]([O-])[O-].CC(=O)N/C=C/O
product: CC([O-])(C[N+](=O)[O-])N/C=C/O
barrier: 147 ± 3 kJ/mol
reaction energy: +116 ± 3 kJ/mol

reactant: C=[N+]([O-])[O-].CC(=O)N/C=C/O
product: CC(=O)/[NH+]=C\C(O)CN([O-])[O-]
barrier: 151 ± 3 kJ/mol
reaction energy: +101 ± 3 kJ/mol

reactant: C=CCCC(C)=[OH+].O
product: C=CCCC(C)(O)[OH2+]
barrier: 124 ± 1 kJ/mol
reaction energy: +31 ± 1 kJ/mol

reactant: C=CCCC(C)=[OH+].O
product: C=CC/C=C(\C)[OH2+].O
barrier: 155 ± 1 kJ/mol
reaction energy: +78 ± 1 kJ/mol

reactant: CO.[C-]#CC=O
product: C#CC=O.[CH2-]O
barrier: 322 ± 1 kJ/mol
reaction energy: +235 ± 1 kJ/mol

reactant: CO.[C-]#CC=O
product: C=C=C=C[O-].O
barrier: 351 ± 2 kJ/mol
reaction energy: -71 ± 1 kJ/mol